Addition, calculated (gas phase, no zero-point energy; relative to separate molecules; closed-shell steps only; machine-learned potential)

(reaction energy, barrier; kcal/mol)
CC(=O)N=S.CNSSC | CSSNC[SH+]/N=C(/C)[O-] | -21 ± 2 | 14 ± 2
C#CNCCl.O=CCN=O | O=NCC(O)C=C=NCCl | -29 ± 1 | 17 ± 1
C[C@H]1C(=O)[C@H]1N.O=CN=O | C[C@H]1C(=O)[C@]1(N)O/N=C\O | -40 ± 2 | 22 ± 2
C/C=C1/OB1O.CC(P)=C1CC1 | CCC1(C2(C(C)=P)CC2)OB1O | -42 ± 1 | 25 ± 1
CNC(S)C=O.NC(=C=O)NO | CN[C@H](S)[C@@H](O)NC(=C=O)NO | -16 ± 1 | 30 ± 1
C/C=N/S.CCO/N=C/Br | CCON(CBr)C(C)N=S | 1 ± 2 | 32 ± 2
C#CC=S.C=C(Br)C(O)F | C=C(C=S)C/C(Br)=C(\O)F | -45 ± 1 | 35 ± 1
Cln1cccn1.N/N=C/COCl | N=N[C@H](COCl)[C@H]1C=CN(Cl)N1 | 12 ± 1 | 39 ± 1
C1=CNOCC1.CCO/N=C\Br | CCON(CBr)C1C=CCON1 | -10 ± 1 | 43 ± 1
C/C=C/S.FCC1(S)CC1 | CCC(S)SC1(CF)CC1 | -21 ± 1 | 43 ± 2
CNCC(=O)O.OCN=C=S | CN/C=C(\O)OC(=S)NCO | 5 ± 1 | 47 ± 1
ClC1C=NO1.O=C1OC(Cl)S1 | O[C@]1(N2C=C(Cl)O2)O[C@@H](Cl)S1 | 13 ± 1 | 48 ± 1
CC(S)CC#N.SC=C=C1CO1 | CC(S)CC(=N)[O+]1C=C1/[C-]=C/S | 57 ± 1 | 61 ± 1
C=NC/C=C/N.NNCC(O)F | C=NC[C@H](CN)N(N)C[C@H](O)F | -14 ± 1 | 68 ± 1
C1=C[C@@H]2C[C@H]1C2.CC1CSC1=O | C[C@]1([C@H]2C[C@@H]3C[C@H]2C3)CSC1=O | -38 ± 1 | 71 ± 1